Calculated reactions, lowest barriers found (gas phase, electronic energies; relative to separate molecules; products apart, ions in contact; closed-shell steps only)

Reactions of CC=C=C/C(=C/N)CC

| product | barrier (kJ/mol) | reaction energy (kJ/mol) | kind |
|---|---|---|---|
| CCC1=CC1(C=N)CC | 298 ± 3 | +75 ± 3 |  |
| CC=C=CC1(CN)CC1 | 359 ± 9 | +65 ± 3 |  |

Reactions of C=C/N=C\CF.CC1NP1CN

| product | barrier (kJ/mol) | reaction energy (kJ/mol) | kind |
|---|---|---|---|
| C=C[N-]CCF.CC1=[P+](CN)N1 | 229 ± 9 | +222 ± 9 | hydrogen transfer between molecules |

Reactions of CCC(CF)N1CC1

| product | barrier (kJ/mol) | reaction energy (kJ/mol) | kind |
|---|---|---|---|
| CCC(F)CN1CC1 | 289 ± 2 | -8 ± 2 |  |
| C=C(CC)N1CC1.F | 290 ± 2 | +37 ± 2 | loss of hydrogen fluoride |
| CCC([CH-]F)[NH+]1CC1 | 317 ± 2 | +302 ± 2 | [1,3] hydrogen shift |

Reactions of C/N=N/C1=C(C)C(Cl)C=C1

| product | barrier (kJ/mol) | reaction energy (kJ/mol) | kind |
|---|---|---|---|
| C=C1/C(=N\NC)C=CC1Cl | 133 ± 3 | +1 ± 3 | [1,5] hydrogen shift |
| C/N=N/C1=CC=C(Cl)C1C | 137 ± 3 | -5 ± 3 | [1,5] hydrogen shift |
| C/N=N/C1=CC=CC1(C)Cl | 139 ± 3 | +17 ± 3 | [1,5] shift of a group |
| C/N=N/C1=CC(Cl)C=C1C | 156 ± 3 | +16 ± 3 | [1,5] shift of a group |

Reactions of C/C=C(/C=S)ONCCC

| product | barrier (kJ/mol) | reaction energy (kJ/mol) | kind |
|---|---|---|---|
| CCC(=O)C=S.CCC=N | 124 ± 3 | -121 ± 3 |  |

Reactions of CC1=COCC(C)C1

| product | barrier (kJ/mol) | reaction energy (kJ/mol) | kind |
|---|---|---|---|
| C=C(C)C=O.C=CC | 237 ± 2 | +111 ± 1 | retro-[4+2] cycloaddition |
| C=C(C)CC(C)C=O | 299 ± 1 | +23 ± 1 |  |
| C=C(C)C/C(C)=C\O | 338 ± 1 | +48 ± 1 |  |

Reactions of COC1(CC#N)CN1

| product | barrier (kJ/mol) | reaction energy (kJ/mol) | kind |
|---|---|---|---|
| C=C=N.COC1=NC1 | 270 ± 2 | +217 ± 2 |  |
| C/N=C(\CC#N)OC | 270 ± 3 | -79 ± 2 |  |
| CO.N#CCC1=NC1 | 272 ± 3 | +116 ± 2 | loss of methanol |
| CO.N#C/C=C1\CN1 | 279 ± 2 | +116 ± 2 | loss of methanol |
| CNCC(=O)CC#N | 302 ± 2 | -96 ± 2 |  |
| CO.N#CCC1=CN1 | 353 ± 2 | +255 ± 2 | loss of methanol |
| COC12CC(=N)N1C2 | 378 ± 3 | +82 ± 2 |  |

Reactions of CC[C@H]1O[C@@H](C)N[C@]1(C)N

| product | barrier (kJ/mol) | reaction energy (kJ/mol) | kind |
|---|---|---|---|
| C/C=N/[C@](C)(N)[C@H](O)CC | 232 ± 3 | +26 ± 3 |  |
| CC[C@@H](O[C@@H](C)N)C(C)=N | 238 ± 3 | +47 ± 3 |  |
| C/C=C/[C@@](C)(N)N[C@H](C)O | 302 ± 3 | +54 ± 3 |  |
| C=C(N)[C@@H](CC)O[C@@H](C)N | 304 ± 3 | +57 ± 3 |  |
| C=COC(CC)C(C)(N)N | 316 ± 3 | +72 ± 3 |  |
| CCCOC(C)NC(C)=N | 373 ± 3 | +21 ± 3 |  |